[1,3] shift of a group, calculated reaction energy and barrier (gas phase, no zero-point energy; closed-shell steps only)

reaction energy, barrier in kcal/mol
C=C(OC(C)(C)Br)C(N)N | CC(C)(Br)CC(=O)C(N)N | -19.6 ± 0.7 | 62.8 ± 2.1
CO/C=N/C(=O)C#N | COC(C#N)N=C=O | -1.5 ± 0.6 | 52.5 ± 0.6
C#CC(C)(F)C(C)=N | CC(=N)C(C)=C=CF | -1.6 ± 0.6 | 65.1 ± 0.6
C=C(O)[C@@H]1CN[C@H]1CN | NCC1CC(O)=CCN1 | -16.2 ± 0.6 | 69.5 ± 2.1
CCC(Br)OC#N | CCC(Br)N=C=O | -26.6 ± 0.5 | 55.3 ± 0.5
CPCOC(N)=S | CPCSC(N)=O | -13.6 ± 0.5 | 48.9 ± 0.5
C/C(=C(/F)Br)C(C)(S)Cl | C/C(Cl)=C(\C)C(F)(S)Br | -1.1 ± 0.6 | 56.9 ± 2.1
C#CC1OCC1=C | C=C1C=C=COC1 | 1.7 ± 0.3 | 62.4 ± 0.3
CNC1=C=C(F)NCC1 | CC1=C(F)NCCC1=N | -44.6 ± 0.6 | 58.9 ± 0.7
CO/C=N/C(=O)C#N | CN(C=O)C(=O)C#N | -18.9 ± 0.6 | 52.3 ± 0.6